Computed reactions, easiest found (gas phase, no zero-point energy)

CC(=O)/C=C(\O)C(N)=O

| product | reaction energy (kcal/mol) | barrier (kcal/mol) |
|---|---|---|
| C/C(O)=C/C(=O)C(N)=O | -1.0 ± 0.6 | 3.5 ± 0.6 |

O=C(/C=C\O)Cc1ccc(F)cc1

| product | reaction energy (kcal/mol) | barrier (kcal/mol) |
|---|---|---|
| O=C/C=C(\O)Cc1ccc(F)cc1 | 0.2 ± 0.9 | 4.6 ± 0.9 |
| O=CCC(=O)Cc1ccc(F)cc1 | 4.8 ± 0.9 | 74.1 ± 0.9 |
| O=C1CC2=C[C@@H]3C(F)=C[C@H]2[C@H](O)[C@H]13 | 72.6 ± 0.9 | 92.0 ± 0.9 |

CS/C(O)=C/C(=O)CC1CO1

| product | reaction energy (kcal/mol) | barrier (kcal/mol) |
|---|---|---|
| CSC(=O)/C=C(\O)CC1CO1 | -6.3 ± 0.8 | 1.4 ± 0.8 |
| CS/C(O)=C/C(=O)CC(C)=O | -28.6 ± 0.8 | 61.0 ± 2.1 |

C#C/C(O)=C/C(=O)Cc1ccc(N)cc1

| product | reaction energy (kcal/mol) | barrier (kcal/mol) |
|---|---|---|
| C#CC(=O)/C=C(\O)Cc1ccc(N)cc1 | -0.3 ± 1.1 | 4.1 ± 1.1 |